Addition: 15 computed examples (gas phase, electronic energies; relative to separate molecules; closed-shell steps only)

(barrier, reaction energy; kJ/mol)
O=C(O)CC1=CC1.[CH2-][S+](C)C>>C[S+](C)CC1(CC(=O)O)[CH-]C1  58 ± 3  -38 ± 3
C=CC(=C)C=N.CNC1=C(F)C1>>C=C/C(=C/[NH-])CC1(F)C/C1=[NH+]/C  59 ± 4  -15 ± 9
N/C=C(/S)C=O.O=CC#CBr>>NC(C(=S)C=O)/C(C=O)=C/Br  77 ± 3  -145 ± 3
CC(C)=CCF.O=C(O)C1=NC1>>CC(C)(/C=C/F)C1(C(=O)O)CN1  90 ± 4  -150 ± 4
CC1=CN1[SiH3].CO/C=C/BO>>C=C1[C@@H]([C@H](CBO)OC)N1[SiH3]  100 ± 3  -215 ± 3
ClCC1C=N1.OC/N=C\Br>>O/C=N/[C@@H](Br)N1C[C@H]1CCl  113 ± 3  -168 ± 3
CC(=O)[SiH2]N.COCN>>COCNC(C)(O)[SiH2]N  119 ± 3  -57 ± 3
CS/C(C)=N/N.OC#CCO>>CSC(C)N(N)C(=C=O)CO  127 ± 3  -125 ± 3
C=C(CCl)OC.CC#CSNS>>CO/C(=C\Cl)C/C(C)=C/SNS  151 ± 4  -128 ± 4
C=CSCS.C[C@@H]1PC[C@H]1N>>C[C@@H](SCS)P1C[C@@H](N)[C@@H]1C  159 ± 3  -114 ± 3
CS/C=C\F.ON1CCC1=S>>CSCC(F)ON1CCC1=S  161 ± 3  -112 ± 3
C=C1OP1C.CNN=C=N>>CN(N=C=N)C1(C)OP1C  164 ± 3  -127 ± 3
C=NSC.CC(=O)OP>>C=C(OP)OCNSC  168 ± 3  52 ± 3
C=CSCS.C[C@@H]1PC[C@H]1N>>C[C@H]1[C@H](N)CP1CCSCS  189 ± 3  -105 ± 3
C=CO/N=C/C.CC1CCPC1>>C/C=N/O[C@@H](C)[C@H]1CPC[C@H]1C  378 ± 4  -107 ± 4